[1,3] hydrogen shift: 10 computed examples (gas phase, electronic energies; closed-shell steps only)

reaction energy, barrier in kJ/mol
- NN1C(=O)NNCC1Br → [NH3+]N1C(=O)NNC[C-]1Br: +271 ± 3, 311 ± 3
- CCC(=N)C(N)CBr → CCC(=N)C([NH3+])[CH-]Br: +267 ± 2, 286 ± 2
- NC(=C=C1CCCCO1)CS → [NH3+]C(/[C-]=C1\CCCCO1)=C\S: +193 ± 3, 292 ± 3
- O=C1NOCC(=S)C1=S → OC1=NOCC(=S)C1=S: +16 ± 3, 190 ± 3
- C=C(CC)NOCCl → CC/C(C)=N\OCCl: -62 ± 2, 223 ± 2
- CC1(C)N=C(C=N)N1 → CC1(C)NC(=C=N)N1: +116 ± 2, 343 ± 2
- CC(C)SCN(N)C(N)=S → CC(C)SCN(N)C(=N)S: +86 ± 3, 198 ± 3
- NNC(Cl)C(O)=S → NNC(Cl)C(=O)S: -6 ± 2, 129 ± 2
- CN(CCN)SBr → C[NH+](C[CH-]N)SBr: +237 ± 9, 330 ± 9
- C=C(CC(C)N)NC → C/N=C(/C)CC(C)N: -2 ± 2, 266 ± 2